Isomers, calculated energies in kcal/mol (electronic energies, gas phase; best shapes found; machine-learned potential, ±0.6 kcal/mol)

| isomer | energy |
|---|---|
| CC(C)/C=N/CCN | 0.0 |
| CC(C)C(N)N1CC1 | 14.4 |
| C[C@@H](N)[C@H](C)N1CC1 | 16.0 |

| isomer | energy |
|---|---|
| CCC(CF)C(=S)CS | 0.0 |
| CC[C@@H](CF)[C@@]1(S)CS1 | 1.0 |
| CC/C(CF)=C(/S)CS | 2.1 |